Easiest reactions found, calculated (gas phase, electronic energies; products apart, ions in contact; from a machine-learned potential)

# CC(CC#N)OS(C)(=O)=O
  C=CCC#N.CS(=O)(=O)O   ΔE = 0.85 ± 0.03 eV, activation energy 2.03 ± 0.03 eV
  C=S(=O)(O)OC(C)CC#N   ΔE = 2.11 ± 0.03 eV, activation energy 3.01 ± 0.03 eV
  C=C=N.C=COS(C)(=O)=O   ΔE = 2.42 ± 0.03 eV, activation energy 3.29 ± 0.03 eV
  CC(=O)CC#N.CS(=O)O   ΔE = 0.95 ± 0.03 eV, activation energy 3.62 ± 0.03 eV
  CC(=O)CC#N.C[SH](=O)=O   ΔE = 1.13 ± 0.03 eV, activation energy 4.12 ± 0.03 eV

* * *

# CCC(C)OS(C)(=O)=O
  C/C=C\C.CS(=O)(=O)O   ΔE = 0.82 ± 0.03 eV, activation energy 1.82 ± 0.03 eV
  C=CCC.CS(=O)(=O)O   ΔE = 0.89 ± 0.03 eV, activation energy 1.85 ± 0.03 eV
  C=S(=O)(O)OC(C)CC   ΔE = 2.11 ± 0.03 eV, activation energy 2.95 ± 0.03 eV
  CCC1(C)OS1(C)(=O)O   ΔE = 2.46 ± 0.03 eV, activation energy 3.50 ± 0.03 eV
  CC1CCS(C)(=O)(O)O1   ΔE = 1.87 ± 0.03 eV, activation energy 3.63 ± 0.03 eV
  CC1OS(C)(=O)(O)C1C   ΔE = 2.11 ± 0.03 eV, activation energy 3.67 ± 0.03 eV

* * *

# CS(=O)(=O)OCCCC#N
  C=CCC#N.CS(=O)(=O)O   ΔE = 0.78 ± 0.03 eV, activation energy 2.10 ± 0.03 eV
  C=S(=O)(O)OCCCC#N   ΔE = 2.16 ± 0.03 eV, activation energy 3.17 ± 0.03 eV
  C=C=N.C=COS(C)(=O)=O   ΔE = 2.34 ± 0.03 eV, activation energy 3.33 ± 0.03 eV
  CS(=O)(=O)/N=C1/CCCO1   ΔE = 0.10 ± 0.03 eV, activation energy 3.54 ± 0.03 eV
  CS(=O)(=O)OCCC=C=N   ΔE = 1.15 ± 0.03 eV, activation energy 3.67 ± 0.03 eV
  C[SH](=O)=O.N#CCCC=O   ΔE = 1.24 ± 0.03 eV, activation energy 4.32 ± 0.03 eV

* * *

# COC(=O)C(C)OS(C)(=O)=O
  C=CC(=O)OC.CS(=O)(=O)O   ΔE = 0.72 ± 0.03 eV, activation energy 2.03 ± 0.03 eV
  C=S1(=O)OC(C)C(O)(OC)O1   ΔE = 2.36 ± 0.03 eV, activation energy 2.63 ± 0.03 eV
  C=S(=O)(O)OC(C)C(=O)OC   ΔE = 1.95 ± 0.03 eV, activation energy 3.08 ± 0.03 eV
  CO/C(O)=C(\C)OS(C)(=O)=O   ΔE = 1.10 ± 0.03 eV, activation energy 3.11 ± 0.03 eV
  COC(=O)C1CS(C)(=O)(O)O1   ΔE = 2.23 ± 0.03 eV, activation energy 3.58 ± 0.03 eV

* * *

# CSCCOS(C)(=O)=O
  CS(=O)(=O)[O-].C[S+]1CC1   ΔE = 1.14 ± 0.03 eV, activation energy 1.52 ± 0.03 eV
  C=S(=O)(O)OCCSC   ΔE = 2.14 ± 0.03 eV, activation energy 3.01 ± 0.03 eV
  CSCC=O.C[SH](=O)=O   ΔE = 1.17 ± 0.03 eV, activation energy 4.25 ± 0.03 eV

* * *

# CC(=O)C(C)OS(C)(=O)=O
  C=CC(C)=O.CS(=O)(=O)O   ΔE = 0.74 ± 0.03 eV, activation energy 1.97 ± 0.03 eV
  C=S1(=O)OC(C)C(C)(O)O1   ΔE = 1.85 ± 0.03 eV, activation energy 2.27 ± 0.03 eV
  C/C(O)=C(\C)OS(C)(=O)=O   ΔE = 0.37 ± 0.03 eV, activation energy 2.54 ± 0.03 eV
  C=C1OS(C)(=O)(O)OC1C   ΔE = 2.27 ± 0.03 eV, activation energy 2.92 ± 0.03 eV
  C=S(=O)(O)OC(C)C(C)=O   ΔE = 1.96 ± 0.03 eV, activation energy 3.03 ± 0.03 eV
  C=C(O)C(C)OS(C)(=O)=O   ΔE = 0.57 ± 0.03 eV, activation energy 3.10 ± 0.03 eV

* * *

# CC(OS(C)(=O)=O)C(C)(C)C
  C=CC(C)(C)C.CS(=O)(=O)O   ΔE = 0.85 ± 0.03 eV, activation energy 1.83 ± 0.03 eV
  C=S(=O)(O)OC(C)C(C)(C)C   ΔE = 2.11 ± 0.03 eV, activation energy 3.19 ± 0.03 eV
  CC(C)(C)C1(C)OS1(C)(=O)O   ΔE = 2.55 ± 0.03 eV, activation energy 3.54 ± 0.03 eV

* * *

# C[C@H](OS(C)(=O)=O)[C@H]1CO1
  C=CC1CO1.CS(=O)(=O)O   ΔE = 0.82 ± 0.03 eV, activation energy 1.84 ± 0.03 eV
  C/C=C1/CO1.CS(=O)(=O)O   ΔE = 1.08 ± 0.03 eV, activation energy 2.31 ± 0.03 eV
  CC(=O)C(C)OS(C)(=O)=O   ΔE = -1.19 ± 0.03 eV, activation energy 2.67 ± 0.09 eV
  CC(CC=O)OS(C)(=O)=O   ΔE = -1.01 ± 0.03 eV, activation energy 2.81 ± 0.09 eV
  C/C(=C/CO)OS(C)(=O)=O   ΔE = -0.53 ± 0.03 eV, activation energy 2.97 ± 0.03 eV
  C=S(=O)(O)OC(C)C1CO1   ΔE = 1.94 ± 0.03 eV, activation energy 3.05 ± 0.03 eV